Loss of methylamine, calculated barrier and reaction energy (electronic energies, gas phase; products apart; closed-shell steps only; ±0.02 eV)

(barrier, reaction energy; eV)
CNC(C)(O)O | CC(=O)O.CN | 1.48 | -0.03
CNC(O)CSC | CN.CSCC=O | 1.71 | 0.66
CCC(CN=N)SCN | CCC(=S)CN=N.CN | 2.46 | 0.91
CNCC(C)SNC | CN.CNCC(C)=S | 2.56 | 0.45
CNS/C(=C/CS)OC(C)Cl | CC(Cl)OC(=S)/C=C/S.CN | 2.79 | -0.08
CNC(C)(O)O | C=C(O)O.CN | 3.18 | 1.13
CC(O)(C#CS)CN | CC(=O)C#CS.CN | 4.16 | 0.67